Calculated reaction path (gas phase, electronic energies; from a machine-learned potential, ±2 kJ/mol)

O=C/N=C(/Cl)OCBr → ClC1(Br)N=COCO1

Reactant (Å):
O 0.35 -1.19 -1.71
C -0.53 -1.38 -0.91
N -0.35 -1.40 0.47
C 0.28 -0.56 1.17
Cl 0.74 -0.96 2.77
O 0.65 0.69 0.92
C 0.17 1.32 -0.27
Br 0.27 3.21 0.02
H -1.55 -1.65 -1.20
H -0.87 1.07 -0.44
H 0.79 1.06 -1.11

Transition state (Å), 177 kJ/mol above it:
O 0.06 -0.61 -1.44
C -0.60 -1.41 -0.72
N -0.72 -1.34 0.61
C 0.14 -0.52 1.17
Cl 0.47 -0.64 2.82
O 0.85 0.38 0.57
C 0.29 0.85 -0.63
Br 0.27 3.22 0.43
H -1.10 -2.24 -1.22
H -0.73 1.18 -0.59
H 1.00 1.33 -1.27

Product (Å), at -20 kJ/mol:
O 0.04 -0.60 -1.47
C -0.77 -1.16 -0.55
N -0.89 -0.84 0.67
C 0.01 0.15 1.16
Cl 0.70 -0.38 2.69
O 1.08 0.43 0.33
C 0.66 0.59 -0.99
Br -1.05 1.79 1.50
H -1.35 -1.97 -0.96
H -0.06 1.41 -1.07
H 1.54 0.76 -1.59

Changing bonds at start, saddle and product (Å; atoms numbered as listed): C7–Br8 1.92, 2.60, 3.25; O1–C7 2.90, 1.68, 1.42; C4–Br8 3.94, 3.82, 1.98